Isomers, calculated energies in eV (electronic energies, gas phase; best shapes found)

isomer,energy
O=C(O)CC=C=C1CCCC1,0.00
C=CCC(=C)/C=C\CC(=O)O,0.23 ± 0.02
C=C/C=C1\C=CCC(O)OC1,0.76 ± 0.02
O=C(O)CC1C=C2CC(C2)C1,1.77 ± 0.02

isomer,energy
C=CC(C)=S,0.00
C=CC(=C)S,0.21 ± 0.02
S=C1CCC1,0.32 ± 0.02
C=C1SC1C,0.43 ± 0.02
SC1=CCC1,0.58 ± 0.02

isomer,energy
CC(=O)CC(=O)OC1=CCC=C1,0.00
C=CC1OC(=O)C=C(C)OC1=C,0.95 ± 0.02
C#C/C=C/COC(=O)CC(C)=O,1.37 ± 0.02
C=CC=C=COC(=O)CC(C)=O,1.43 ± 0.02
C#CC(C=C)OC(=O)CC(C)=O,1.61 ± 0.02

isomer,energy
CO[C@H](Cl)/N=C/[C@H](C)O,0.00
CO/C=N\CC(C)OCl,1.73 ± 0.03
CO[C@H](Cl)N1C[C@H](C)O1,1.99 ± 0.03
CO[C@H](Cl)N1[CH-][C@H](C)[OH+]1,5.79 ± 0.03

isomer,energy
C=C(/C=C/C(=C)CCl)CC,0.00
C=CC(C)/C=C/C(=C)CCl,0.24 ± 0.03
C=C(/C=C/C1CCC1)CCl,0.40 ± 0.03
ClC[C@]12C[C@H]1[C@H]2C1CCC1,1.58 ± 0.03

isomer,energy
COBC(O)(O)/C(C)=C/CO,0.00
C=CC(=C)C(O)(O)[BH-]([OH2+])OC,0.08 ± 0.03
COBC(O)(O)[C@H](C)[C@H]1CO1,0.36 ± 0.03
CO[BH-](C(O)=[OH+])/C(C)=C/CO,0.47 ± 0.03

isomer,energy
Br/C=C1\CCO1,0.00
OCC=C=CBr,0.33 ± 0.02
OCCC#CBr,0.50 ± 0.02
BrCC1=[O+][CH-]C1,1.95 ± 0.02

isomer,energy
CSCC(=O)OC/C=C/CF,0.00
C=CC(CF)OC(=O)CSC,0.03 ± 0.03
CSCC(=O)OC/C=C\CF,0.10 ± 0.03

isomer,energy
CPCCOC(C)=O,0.00
CCOPCC(C)=O,0.16 ± 0.02
CC1CP(CCO)O1,0.54 ± 0.02
CC(=O)CPCCO,0.57 ± 0.02
C/C(O)=C/PCCO,0.87 ± 0.02
CC1(O)CP1CCO,1.03 ± 0.02

isomer,energy
C=CC(OC(=O)CC(N)=O)C(C)C,0.00
CC(C)/C=C/COC(=O)CC(N)=O,0.02 ± 0.04
CC(C)[C@H]1OC(=O)C=C(N)O[C@@H]1C,0.48 ± 0.04
C=CC(OC(=O)CC(=N)O)C(C)C,0.56 ± 0.04